Calculated reactions (electronic energies, gas phase; relative to separate molecules; closed-shell steps only)

# NC(=O)C(Cl)CBr
→ N=C(O)C(Cl)CBr: Ea = 48.1 ± 0.5 kcal/mol  ([1,3] hydrogen shift)
→ N/C(O)=C(\Cl)CBr: Ea = 60.3 ± 0.5 kcal/mol  ([1,3] hydrogen shift)
→ C=CCl.NC(=O)Br: Ea = 70.2 ± 0.5 kcal/mol
→ NC(=O)CC(Cl)Br: Ea = 77.3 ± 0.6 kcal/mol
→ ClCCBr.N=C=O: Ea = 88.2 ± 0.5 kcal/mol  (loss of isocyanic acid)
# BC1=C(C)CC1.CCSC=C=S
→ CC[S+]([BH2-]C1=C(C)CC1)C=C=S: Ea = 6.0 ± 0.8 kcal/mol  (addition)
→ CCSCC(=S)BC1=C(C)CC1: Ea = 7.3 ± 0.8 kcal/mol  (addition)
→ C=C(C)C(=C)[BH2-][S+](C=C=S)CC: Ea = 30.6 ± 0.8 kcal/mol
→ BC1=C(C)C[C@]2(C1)S[C@@H]2SCC: Ea = 55.5 ± 0.9 kcal/mol
# C=C(CC)B(C)OC
→ C=[O+]/[B-](C)=C(\C)CC: Ea = 59.7 ± 0.6 kcal/mol  ([1,5] hydrogen shift)
→ C=[O+][B-]1(C)CC1CC: Ea = 74.9 ± 2.1 kcal/mol
→ C=C.C=CB(C)OC: Ea = 80.8 ± 2.1 kcal/mol  (loss of ethylene)
→ C.C=C=CC.CB=O: Ea = 86.0 ± 0.6 kcal/mol
→ CCC1(C)COB1C: Ea = 98.6 ± 0.6 kcal/mol
# PC1=NC2CN2O1
→ C=N/C=N\C(=O)P: Ea = 31.1 ± 0.5 kcal/mol
→ PC1N=CC=NO1: Ea = 36.7 ± 0.5 kcal/mol
→ P=C1NC2CN2O1: Ea = 51.4 ± 0.5 kcal/mol  ([1,3] hydrogen shift)
→ N=C/C=N\C(=O)P: Ea = 54.1 ± 2.1 kcal/mol
→ O=C(P)NC1C=N1: Ea = 67.8 ± 0.6 kcal/mol